Isomers by computed energy, kJ/mol (gas phase, no zero-point energy; best shapes found; machine-learned potential)

CNC1(C)CC=CC(=O)CC1  0
CCC(O)=C=CC/C(C)=N/C  133 ± 3
CNC1(C)CC=C=C(O)CC1  152 ± 3

C=NC(O)C(=O)[SiH3]  0
C=N[C@@H]1O[C@]1(O)[SiH3]  78 ± 2
C=NC(O)C(O)=[SiH2]  122 ± 2
C/N=C\OC(O)=[SiH2]  123 ± 2

O[C@@H]1CC[C@@H](O)C1  0
O[C@@H]1CCC[C@H]1O  3 ± 1
CCC(O)CC=O  12 ± 1
CC(O)CCC=O  15 ± 1

CC(=O)C(C)C(=O)F  0
CC1=CCC(O)(F)O1  32 ± 2
C/C(O)=C/C=C(/O)F  118 ± 2
CC(=O)[C@@H]1C[C@]1(O)F  126 ± 2
C/C(O)=C1\CC1(O)F  213 ± 2